Calculated reactions, lowest barriers found (electronic energies, gas phase; relative to separate molecules; closed-shell steps only; machine-learned potential, ±0.6 kcal/mol)

{
 "reactant": "C1SC2=C1[SiH2]2.[SiH3]C(S)CS",
 "reactions_kcal_mol": [
  {
   "product": "[SiH3][C@H](S)CS[C@@]12[SiH2][C@@H]1CS2",
   "barrier": 38.6,
   "reaction_energy": -47.2,
   "type": "addition"
  }
 ]
}


{
 "reactant": "CC(=C/O)/C(=C/Br)CO",
 "reactions_kcal_mol": [
  {
   "product": "C/C(C=O)=C(\\CO)CBr",
   "barrier": 28.4,
   "reaction_energy": -3.9,
   "type": "[1,5] hydrogen shift"
  },
  {
   "product": "C/C(C=O)=C(/CO)CBr",
   "barrier": 64.7,
   "reaction_energy": -4.7,
   "type": "[1,5] hydrogen shift"
  },
  {
   "product": "C[C@H]1/C(=C/Br)CO[C@H]1O",
   "barrier": 70.1,
   "reaction_energy": -10.1
  },
  {
   "product": "C/C(=C/O)C1(CBr)CO1",
   "barrier": 73.1,
   "reaction_energy": 11.1
  },
  {
   "product": "CC1(CO)OC/C1=C\\Br",
   "barrier": 81.9,
   "reaction_energy": 14.9
  }
 ]
}


{
 "reactant": "C=C1NCC(Cl)=C1F",
 "reactions_kcal_mol": [
  {
   "product": "CC1=NCC(Cl)=C1F",
   "barrier": 66.0,
   "reaction_energy": -9.0,
   "type": "[1,3] hydrogen shift"
  },
  {
   "product": "Cc1[nH]cc(Cl)c1F",
   "barrier": 73.5,
   "reaction_energy": -16.6,
   "type": "[1,5] hydrogen shift"
  },
  {
   "product": "[CH-]=C1[NH2+]CC(Cl)=C1F",
   "barrier": 82.0,
   "reaction_energy": 67.7,
   "type": "[1,3] hydrogen shift"
  },
  {
   "product": "C=NC(=C)/C(F)=C/Cl",
   "barrier": 84.8,
   "reaction_energy": 16.4
  },
  {
   "product": "F[C@]12[C]NC[C@@]1(Cl)C2",
   "barrier": 102.1,
   "reaction_energy": 40.9
  }
 ]
}


{
 "reactant": "ClC1CCC1.N=NC12N=S1N2",
 "reactions_kcal_mol": [
  {
   "product": "Cl[C@H]1CC[C@@H]1NN=C1NSN1",
   "barrier": 57.0,
   "reaction_energy": -15.6
  }
 ]
}